Isomers by computed energy, kcal/mol (electronic energies, gas phase; best shapes found; ±0.6 kcal/mol)

CC/N=C(\C)C(C)=N  0.0
C=C(NCC)C(C)=N  4.1
CCNC1(C)N=C1C  26.4
CCNC1(C)CC1=N  33.0